Calculated reactions, lowest barriers found (gas phase, no zero-point energy; products apart; closed-shell steps only; from a machine-learned potential)

CC(=O)C(Br)CCC(C)(C)C

| product | barrier (kJ/mol) | reaction energy (kJ/mol) |
|---|---|---|
| Br.CC(=O)/C=C/CC(C)(C)C | 238 ± 3 | 69 ± 3 |
| C/C(O)=C(\Br)CCC(C)(C)C | 286 ± 3 | 47 ± 3 |
| C=C(O)C(Br)CCC(C)(C)C | 295 ± 3 | 46 ± 3 |
| C=C(C)C.CCC(Br)C(C)=O | 390 ± 9 | 92 ± 3 |